Computed reactions and their energies (gas phase, electronic energies; reactants and products apart; closed-shell steps only; from a machine-learned potential, ±0.8 kcal/mol)

**CC(=O)C(F)(F)F.CP(C)C**
→ CP(C)CC(C)(O)C(F)(F)F: ΔE = -18 kcal/mol
→ CC(OCP(C)C)C(F)(F)F: ΔE = -4 kcal/mol
→ CP(C)OC(C)(C)C(F)(F)F: ΔE = -27 kcal/mol
→ CC(=O)CP(C)C.FC(F)F: ΔE = -5 kcal/mol